[R]CN=C=S with phosphaethene (addition): calculated barriers against R (gas phase, no zero-point energy; relative to separate molecules; lowest routes found; machine-learned potential)

R = trimethylsilyl: C=P.C[Si](C)(C)CN=C=S → CPC(=S)/N=C\[Si](C)(C)C

| R | barrier (kJ/mol) | reaction energy (kJ/mol) |
|---|---|---|
| methoxymethyl | 112 ± 3 | -62 ± 3 |
| 2-hydroxyethyl | 111 ± 3 | -67 ± 3 |
| acetyl | 105 ± 3 | -59 ± 3 |
| methoxycarbonyl | 108 ± 3 | -60 ± 3 |
| ethyl | 112 ± 2 | -67 ± 2 |
| trifluoromethoxy | 115 ± 3 | -84 ± 3 |
| 2-furyl | 119 ± 3 | -85 ± 3 |
| H | 120 ± 2 | -54 ± 2 |
| trimethylsilyl | 104 ± 3 | -54 ± 3 |
| dimethylamino | 113 ± 3 | -107 ± 3 |
| benzyl | 113 ± 4 | -69 ± 4 |
| mercapto | 109 ± 2 | -91 ± 2 |
| bromo | 105 ± 2 | -80 ± 2 |